Calculated reaction energies (electronic energies, gas phase; products apart; ±2 kJ/mol)

# N[C@H]1C(Cl)=C[C@H]1CBr
→ N/C=C(Cl)/C=C\CBr: ΔE -50 kJ/mol  (ring opening)
→ N/C=C(Cl)\C=C\CBr: ΔE -47 kJ/mol  (ring opening)
→ N[C@H]1C(Cl)=CC[C@H]1Br: ΔE -93 kJ/mol
→ Br.C=C1C=C(Cl)C1N: ΔE +83 kJ/mol  (loss of hydrogen bromide)
→ N=CC(/C=C/Cl)CBr: ΔE -23 kJ/mol
→ Cl[C@]12C[C@@H](CBr)[C@H]1N2: ΔE +50 kJ/mol
→ N=C[C@]1(Cl)C[C@H]1CBr: ΔE -12 kJ/mol